Addition, calculated barrier and reaction energy (gas phase, electronic energies; relative to separate molecules; closed-shell steps only)

barrier, reaction energy in kcal/mol
C=C=C=CON.NOC#CO → C=C=C(CON)C(=C=O)ON: 15.9 ± 0.8, -69.4 ± 0.8
O=Nc1cnsc1.P[SiH]1CC1 → O/N=C1/C=NSC1[Si]1(P)CC1: 24.2 ± 0.8, -32.9 ± 0.8
C=C(C)NC.OC1=C(S)CN1 → C=C(C)N(C)[C@]1(O)NC[C@H]1S: 43.2 ± 0.8, -22.1 ± 0.8
C=C(N)CSC.COC#CC=S → C=C(N)C(SC)C(=C=CS)OC: 51.1 ± 0.8, -29.2 ± 0.8
C#Cn1cccn1.COCC(S)S → C#CN1C[C@H](S[C@@H](S)COC)C=N1: 56.3 ± 2.2, 3.6 ± 0.9
C=C=CC1CN1.CC1CSCN1 → C=C[C@H]([C@@H]1CN1)N1CSC[C@@H]1C: 86.1 ± 0.9, -28.0 ± 0.8